Calculated reactions, lowest barriers found (gas phase, electronic energies; relative to separate molecules; from a machine-learned potential)

Start: O=C1SCC=C1Br
* O=C=C(Br)CC=S, energy change +38.1 ± 0.5 kcal/mol, Ea = 53.3 ± 0.5 kcal/mol
* O=C=C(Br)/C=C\S, energy change +36.2 ± 0.5 kcal/mol, Ea = 64.6 ± 0.5 kcal/mol
* Oc1sccc1Br, energy change +5.0 ± 0.5 kcal/mol, Ea = 111.1 ± 0.5 kcal/mol  ([1,5] hydrogen shift)
Start: CN(C)C(S)S.COC(O)N=S
* COC(O)/N=[SH]/SC(S)N(C)C, energy change -9.7 ± 2.2 kcal/mol, Ea = 20.7 ± 2.2 kcal/mol  (addition)